Calculated reactions (gas phase, no zero-point energy; products apart)

reactant: C=C(N(O)C#[C:2]O)[NH:1]C#N
product: C=C1N(O)[C][CH:2](O)[N:1]1C#N
bonds: broken N1–H3; formed N1–C2, C2–H3
reaction energy: -82 ± 3 kJ/mol
barrier: 129 ± 3 kJ/mol

reactant: C=C(NC#N)[N:1](C#[C:3]O)[OH:2]
product: C=C(NC#N)[N:1]=C=[C:3](O)[OH:2]
bonds: broken N1–O2; formed O2–C3
reaction energy: -223 ± 3 kJ/mol
barrier: 174 ± 9 kJ/mol

reactant: C=C(NC#N)[N:1](C#C[OH:3])[OH:2]
product: C=C(NC#N)[N:1]=C=C=[O:3].[OH2:2]
bonds: broken N1–O2, O3–H4; formed O2–H4
reaction energy: -156 ± 3 kJ/mol
barrier: 217 ± 3 kJ/mol

reactant: C=C(NC#N)N(O)C#[C:1][OH:2]
product: C=C(NC#N)[N+](O)=C=[CH:1][O-:2]
bonds: broken O2–H3; formed C1–H3
reaction energy: -43 ± 3 kJ/mol
barrier: 255 ± 3 kJ/mol

---

reactant: O=[C:1]([Cl:2])[S:3][CH2:4]Br
product: O=[C:1]([S:3][Cl:2])[CH2:4]Br
bonds: broken C1–Cl2, S3–C4; formed C1–C4, Cl2–S3
reaction energy: 33 ± 2 kJ/mol
barrier: 216 ± 2 kJ/mol

reactant: O=C(Cl)[S:1][CH2:2][Br:3]
product: O=C(Cl)[S+:1]([CH2-:2])[Br:3]
bonds: broken C2–Br3; formed S1–Br3
reaction energy: 155 ± 2 kJ/mol
barrier: 219 ± 9 kJ/mol

reactant: O=[C:1]([Cl:2])[S:3]CBr
product: BrC[S:3][Cl:2].[O+]#[C-:1]
bonds: broken C1–Cl2, C1–S3; formed Cl2–S3
reaction energy: 66 ± 2 kJ/mol
barrier: 254 ± 2 kJ/mol

reactant: ClC(=[O:1])[S:2][CH2:3]Br
product: ClC([O:1][CH2:3]Br)=[S:2]
bonds: broken S2–C3; formed O1–C3
reaction energy: 75 ± 2 kJ/mol
barrier: 283 ± 2 kJ/mol

reactant: O=[C:1](S[CH2:3]Br)[Cl:2]
product: O=[C:1]1S[CH:3]1Br.[ClH:2]
bonds: broken C1–Cl2, C3–H4; formed C1–C3, Cl2–H4
reaction energy: 123 ± 2 kJ/mol
barrier: 286 ± 2 kJ/mol

---

reactant: CNC(OCS[BH2:1])=[C:2]=[O:3]
product: C/[NH+]=C1\OCS[BH-:1]2[CH:2]1[O:3]2
bonds: broken B1–H4; formed B1–C2, B1–O3, C2–H4
reaction energy: -156 ± 3 kJ/mol
barrier: 113 ± 3 kJ/mol

reactant: BS[CH2:1][O:2][C:3](=C=[O:4])NC
product: BS[CH:1]=[O:2].CN[C:3]#C[OH:4]
bonds: broken C1–H5, O2–C3; formed O4–H5
reaction energy: 99 ± 3 kJ/mol
barrier: 228 ± 3 kJ/mol

---

reactant: CC1(CC2=C[CH2:1][O:2]2)C=CNC1
product: CC1(CC(C=[CH2:1])=[O:2])C=CNC1
bonds: broken C1–O2
reaction energy: -107 ± 3 kJ/mol
barrier: 120 ± 3 kJ/mol

reactant: C[C:1]1([CH2:2]C2=[CH:3]CO2)C=[CH:4]NC1
product: C[C:1]1=C[C@@H:4]([C@H:3]2COC2=[CH2:2])NC1
bonds: broken C1–C2; formed C3–C4
reaction energy: -21 ± 3 kJ/mol
barrier: 177 ± 4 kJ/mol

reactant: C1=C[C:2]([CH3:1])([CH2:3]C2=[CH:4]CO2)CN1
product: C1=C[C:2](=[CH2:1])CN1.C1OC(=[CH2:3])[CH2:4]1
bonds: broken C1–H5, C2–C3; formed C4–H5
reaction energy: 68 ± 3 kJ/mol
barrier: 238 ± 3 kJ/mol

reactant: CC1(C[C:1]2=[CH:2][CH2:3][O:4]2)C=CNC1
product: CC1(C[C:1]#[CH:2])C=CNC1.[CH2:3]=[O:4]
bonds: broken C1–O4, C2–C3
reaction energy: 89 ± 3 kJ/mol
barrier: 315 ± 3 kJ/mol

reactant: C1=C[NH:3]C[C:2]1(CC1=CCO1)[CH3:1]
product: C1=C(C[C:2]2=CC=[N:3]C2)OC1.[CH4:1]
bonds: broken C1–C2, N3–H4; formed C1–H4
reaction energy: 42 ± 3 kJ/mol
barrier: 324 ± 3 kJ/mol

reactant: C[C:1]1([CH2:2]C2=[CH:3]CO2)CNC=[CH:4]1
product: C1OC(=[CH2:2])[CH2:3]1.C[C:1]1=[C:4]=CNC1
bonds: broken C1–C2, C4–H5; formed C3–H5
reaction energy: 262 ± 3 kJ/mol
barrier: 329 ± 3 kJ/mol

---

reactant: O=C=[C:4]=C([SiH3])[CH2:3][CH2:2][NH2:1]
product: O=C=[CH:4]C([SiH3])=[CH2:3].[NH:1]=[CH2:2]
bonds: broken N1–H5, C2–C3; formed C4–H5
reaction energy: 36 ± 2 kJ/mol
barrier: 160 ± 2 kJ/mol

reactant: O=C=[C:4]=[C:3]([SiH3])C[CH2:2][NH2:1]
product: O=C=[CH:4][CH:3]([SiH3])C[CH:2]=[NH:1]
bonds: broken N1–H5, C2–H6; formed C3–H6, C4–H5
reaction energy: -58 ± 2 kJ/mol
barrier: 193 ± 2 kJ/mol

reactant: O=C=C=C(CC[NH2:1])[SiH3:2]
product: O=C=C=C1CC[NH:1][SiH2:2]1.[H:3][H:4]
bonds: broken N1–H3, Si2–H4; formed N1–Si2, H3–H4
reaction energy: 4 ± 2 kJ/mol
barrier: 200 ± 2 kJ/mol

reactant: NCCC([SiH3:1])=[C:2]=C=[O:3]
product: NCCC1=[C:2]([C][OH:3])[SiH2:1]1
bonds: broken Si1–H4; formed Si1–C2, O3–H4
reaction energy: 181 ± 2 kJ/mol
barrier: 277 ± 2 kJ/mol

---

reactant: C[C:1]1([P:2]2N[CH2:3]2)C(=O)[CH2:4]1
product: C[C:1]1=[P:2]N[CH2:3][CH2:4]C1=O
bonds: broken C1–C4, P2–C3; formed C3–C4
reaction energy: -225 ± 2 kJ/mol
barrier: 166 ± 3 kJ/mol

reactant: O=C1[C:2](P2CN2)([CH3:1])[CH2:3]1
product: O=C([C:2](P1CN1)=[CH2:1])[CH3:3]
bonds: broken C1–H4, C2–C3; formed C3–H4
reaction energy: -97 ± 2 kJ/mol
barrier: 195 ± 2 kJ/mol

reactant: CC1(P2C[NH:1]2)C[C:2]1=[O:3]
product: C[C@]12C[C@@:2]1([OH:3])[N:1]1CP21
bonds: broken N1–H4; formed N1–C2, O3–H4
reaction energy: -6 ± 2 kJ/mol
barrier: 237 ± 2 kJ/mol